Calculated reaction energies (gas phase, electronic energies; reactants and products apart; closed-shell steps only; machine-learned potential, ±0.02 eV)

reactant: CC(=O)NCC(=[O:1])[OH:2].OO[CH:4]=[O:3]
product: CC(=O)NCC([O:1][CH:4](OO)[OH:3])=[O:2]
bonds: broken O2-H5; formed O1-C4, H5-O3
reaction energy: 0.12 eV

reactant: C(=[O:2])[O:3][OH:4].CC(=O)[NH:1]CC(=O)O
product: C([OH:2])=[O:3].CC(=O)[NH+:1](CC(=O)O)[O-:4]
bonds: broken O3-O4, O4-H5; formed N1-O4, O2-H5
reaction energy: 0.31 eV

reactant: O=C(O)CNC([CH3:1])=[O:2].OO[CH:4]=[O:3]
product: O=C(O)CNC(=[CH2:1])[O:2][CH:4](OO)[OH:3]
bonds: broken C1-H5; formed O2-C4, H5-O3
reaction energy: 1.18 eV

reactant: CC(C)(C)C[C:1](O)=[O:2].[FH:3]
product: CC(C)(C)C[C:1](O)([OH:2])[F:3]
bonds: broken F3-H4; formed C1-F3, O2-H4
reaction energy: 0.14 eV

reactant: CC(C)(C)C[C:1](=O)[OH:2].[FH:3]
product: CC(C)(C)C[C:1](=O)[F:3].[OH2:2]
bonds: broken C1-O2, F3-H4; formed C1-F3, O2-H4
reaction energy: 0.23 eV

reactant: C=C(C)[B:1](O)[CH2:2][CH3:3]
product: C=C(C)[BH:1]O.[CH2:2]=[CH2:3]
bonds: broken B1-C2, C3-H4; formed B1-H4
reaction energy: 1.43 eV

reactant: C=C(C)[B:1]([OH:2])[CH2:3]C
product: C=C(C)[B:1]=[O:2].C[CH3:3]
bonds: broken B1-C3, O2-H4; formed C3-H4
reaction energy: 0.46 eV

reactant: CCB([C:2](C)=[CH2:1])[OH:3]
product: CCB1[C:2](C)([CH3:1])[O:3]1
bonds: broken O3-H4; formed C1-H4, C2-O3
reaction energy: 0.98 eV

reactant: C[C:2](B(O)C[CH3:3])=[CH2:1]
product: C[CH:2]1B(O)C[CH2:3][CH2:1]1
bonds: broken C3-H4; formed C1-C3, C2-H4
reaction energy: -0.49 eV

reactant: CC(=[O:3])[OH:4].O[C:1](CC1CO1)=[O:2]
product: CC([O:3][C:1](O)(CC1CO1)[OH:2])=[O:4]
bonds: broken O4-H5; formed C1-O3, O2-H5
reaction energy: 0.02 eV

reactant: CC(=O)[OH:3].O=[C:1](CC1CO1)[OH:2]
product: CC(=O)[O:3][C:1](=O)CC1CO1.[OH2:2]
bonds: broken C1-O2, O3-H4; formed C1-O3, O2-H4
reaction energy: 0.53 eV

reactant: CC(=O)[OH:3].O=C(O)C[CH:1]1O[CH2:2]1
product: CC(=O)[O:3][CH2:2]O[CH2:1]CC(=O)O
bonds: broken C1-C2, O3-H4; formed C1-H4, C2-O3
reaction energy: -0.88 eV